Calculated reaction energies (gas phase, electronic energies; products apart; ±0.7 kcal/mol)

C/N=C(N)/C(PO)=[C:1](/[SH:2])[Cl:3] → C/N=C(\N)C(PO)=[C:1]=[S:2].[ClH:3] (loss of hydrogen chloride): broken C1–Cl3, S2–H4; formed Cl3–H4; reaction energy 13.0 kcal/mol